Lowest calculated barriers found (gas phase, no zero-point energy; reactants and products apart; closed-shell steps only)

**C=C(F)/N=C\F.C=NC(O)Cl**
→ O[C@@H](Cl)N1CCC(F)=N[C@H]1F: energy change -2.10 ± 0.03 eV   activation energy 0.72 ± 0.03 eV  ([4+2] cycloaddition)
→ O[C@@H](Cl)N1CC(F)=N[C@@H](F)C1: energy change -1.87 ± 0.03 eV   activation energy 1.51 ± 0.03 eV  ([4+2] cycloaddition)
→ C=NC(Cl)O/C=N\C(=C)F.F: energy change -0.10 ± 0.03 eV   activation energy 2.07 ± 0.03 eV

**CCC1(F)OCCC(=O)N1O**
→ C/C=C1\OCCC(=O)N1O.F: energy change 0.94 ± 0.03 eV   activation energy 2.03 ± 0.03 eV  (loss of hydrogen fluoride)
→ C/C=C(/F)OCCC(=O)NO: energy change 1.17 ± 0.03 eV   activation energy 3.02 ± 0.03 eV
→ CCC1(F)OCC=C(O)N1O: energy change 0.96 ± 0.03 eV   activation energy 3.13 ± 0.03 eV  ([1,3] hydrogen shift)
→ C/C=C(\F)N(O)C(=O)CCO: energy change 1.06 ± 0.03 eV   activation energy 3.62 ± 0.03 eV
→ CCC(F)N(O)C(=O)CC=O: energy change 0.53 ± 0.03 eV   activation energy 4.30 ± 0.09 eV

**C=C1CCC(=O)C1=C=S**
→ C=C1CC=C(O)C1=C=S: energy change 0.57 ± 0.03 eV   activation energy 3.29 ± 0.03 eV  ([1,3] hydrogen shift)
→ CC1=C(C#[S+])C([O-])=CC1: energy change 2.04 ± 0.09 eV   activation energy 3.81 ± 0.09 eV  ([1,4] hydrogen shift)

**CC(C)=C(N)C(=O)SC#CF**
→ CC1(C)C(F)=C=[S+]C([O-])=C1N: energy change 0.21 ± 0.09 eV   activation energy 0.95 ± 0.04 eV  (ring closure (ring of 6))
→ CC1(C)C(=N)C1(O)SC#CF: energy change 1.67 ± 0.03 eV   activation energy 2.51 ± 0.03 eV
→ C=C(C)C(N)(C=O)SC#CF: energy change 0.57 ± 0.03 eV   activation energy 2.81 ± 0.03 eV
→ CC(C)C(=N)C(=O)SC#CF: energy change -0.03 ± 0.03 eV   activation energy 3.18 ± 0.03 eV  ([1,3] hydrogen shift)

**C/C=C1\CPN(C)\C1=N/S**
→ C/C=C1\CPN(C)\C1=[NH+]/[S-]: energy change 0.17 ± 0.03 eV   activation energy 1.94 ± 0.03 eV  ([1,2] hydrogen shift)
→ CCC1=C(N=[SH+])N(C)[P-]C1: energy change 1.13 ± 0.09 eV   activation energy 2.58 ± 0.09 eV  ([1,4] hydrogen shift)
→ C/C=C1\CPN=C1/N=[SH]/C: energy change 0.77 ± 0.03 eV   activation energy 2.68 ± 0.03 eV  ([1,4] shift of a group)
→ C/C=C1\CPN=C1/N=[SH]\C: energy change 0.78 ± 0.03 eV   activation energy 2.82 ± 0.03 eV  ([1,4] shift of a group)
→ C/C=C1\C[P-]N(C)C1N=[SH+]: energy change 1.76 ± 0.09 eV   activation energy 2.93 ± 0.09 eV  (hydrogen shift)

**O=C=C1C[C@@H](Cl)C[C@@H]1F**
→ O=C(F)C1=CCC(Cl)C1: energy change -0.91 ± 0.03 eV   activation energy 1.86 ± 0.03 eV  ([1,3] shift of a group)
→ F.O=C=C1C=CC(Cl)C1: energy change 0.49 ± 0.03 eV   activation energy 2.23 ± 0.03 eV  (loss of hydrogen fluoride)
→ Cl.O=C=C1CC=CC1F: energy change 0.79 ± 0.03 eV   activation energy 2.47 ± 0.03 eV  (loss of hydrogen chloride)
→ Cl.O=C=C1C=CCC1F: energy change 0.68 ± 0.03 eV   activation energy 2.54 ± 0.03 eV  (loss of hydrogen chloride)
→ O=C=C1[C@@H](F)CC[C@@H]1Cl: energy change -0.06 ± 0.03 eV   activation energy 2.92 ± 0.03 eV
→ O=C=C1CC[C@@H](Cl)[C@@H]1F: energy change -0.01 ± 0.03 eV   activation energy 3.21 ± 0.03 eV
→ C=CC/C(=C\F)C(=O)Cl: energy change 0.36 ± 0.03 eV   activation energy 3.76 ± 0.03 eV